Calculated relative energies of isomers, kcal/mol (electronic energies, gas phase; best shapes found; ±0.5 kcal/mol)

| isomer | energy |
|---|---|
| CC[SiH]1CCCN1SC | 0.0 |
| CSN1CCC[SiH](C)C1 | 17.2 |
| C=CC[SiH](C)CNSC | 32.1 |

| isomer | energy |
|---|---|
| C#C/C(C)=[S+]\COC | 0.0 |
| C#CC1CSC[O+]1C | 7.2 |
| C#CC1C[S+]1COC | 7.7 |
| C#CCCSC[O+]=C | 8.7 |
| C=C1C2C1[S+]2COC | 24.4 |

| isomer | energy |
|---|---|
| C=COCC1=CCC=C1CC | 0.0 |
| C=COCC1=C(CC)CC=C1 | 0.7 |
| C=COCC1=CCC/C1=C/C | 2.9 |
| C=COC[C@@]12C=CC[C@@H]1[C@H]2C | 10.7 |

| isomer | energy |
|---|---|
| O=C1CCNS1 | 0.0 |
| OC1=[N+]([S-])CC1 | 26.1 |
| OC1(S)CC=N1 | 27.4 |
| OC12CCN1S2 | 39.2 |